Calculated reactions, lowest barriers found (gas phase, no zero-point energy; reactants and products apart; closed-shell steps only; machine-learned potential)

F[C@@H]1N2CN=C(Br)[Si@@H]12
  F/C=[N+]1/CN=C(Br)[SiH-]1   activation energy 22.2 ± 0.6 kcal/mol   reaction energy +0.9 ± 0.6 kcal/mol  (ring opening)
  FC1[NH+]2CN=C(Br)[Si-]12   activation energy 32.4 ± 0.6 kcal/mol   reaction energy -3.1 ± 0.6 kcal/mol  ([1,2] hydrogen shift)
  FC1=NCNC(Br)=[SiH]1   activation energy 76.1 ± 0.6 kcal/mol   reaction energy +0.4 ± 0.6 kcal/mol

* * *

BC(=C=N)C(=O)C#N
  B/C(C#N)=C(/O)C#N   activation energy 23.7 ± 0.6 kcal/mol   reaction energy -10.7 ± 0.6 kcal/mol  ([1,5] hydrogen shift)
  BC(C#N)C(=O)C#N   activation energy 63.1 ± 0.6 kcal/mol   reaction energy -1.6 ± 0.6 kcal/mol

* * *

COCC#N.OC/C(O)=N\O
  COCC(=N)N(O)C(=O)CO   activation energy 15.9 ± 0.8 kcal/mol   reaction energy -20.5 ± 0.8 kcal/mol  (addition)
  COCC(=N)O/C(CO)=N/O   activation energy 49.0 ± 0.8 kcal/mol   reaction energy -6.3 ± 0.8 kcal/mol  (addition)

* * *

C=C(C(C)C)C(C)(F)C(C)C
  C=C(C(=C)C(C)C)C(C)C.F   activation energy 56.2 ± 0.8 kcal/mol   reaction energy +15.0 ± 0.8 kcal/mol  (loss of hydrogen fluoride)
  C=C(C(C)=C(C)C)C(C)C.F   activation energy 68.2 ± 0.8 kcal/mol   reaction energy +13.8 ± 0.8 kcal/mol  (loss of hydrogen fluoride)

* * *

CC(C)=CC=C=CN
  C=C(C)/C=C\C=C/N   activation energy 28.8 ± 0.6 kcal/mol   reaction energy -14.7 ± 0.6 kcal/mol  ([1,5] hydrogen shift)
  CC1(C)C=C/C1=C\N   activation energy 41.3 ± 0.6 kcal/mol   reaction energy -3.0 ± 0.6 kcal/mol  (ring closure (ring of 4))

* * *

C=NC(C)(S)[SiH2]CO
  C=[NH+]C(C)([S-])[SiH2]CO   activation energy 34.5 ± 0.6 kcal/mol   reaction energy +22.3 ± 0.6 kcal/mol  ([1,3] hydrogen shift)
  C/N=C(\C)[SH+][SiH-]CO   activation energy 55.4 ± 0.6 kcal/mol   reaction energy +29.6 ± 0.6 kcal/mol
  CC1(S)NCOC[SiH2]1   activation energy 56.8 ± 0.6 kcal/mol   reaction energy -7.1 ± 0.6 kcal/mol
  C=NC(C)(S)C[SiH2]O   activation energy 65.8 ± 2.1 kcal/mol   reaction energy -40.4 ± 0.6 kcal/mol

* * *

C=CC(C)C(=O)F
  C=CC(C)=C=O.F   activation energy 61.3 ± 0.5 kcal/mol   reaction energy +26.8 ± 0.5 kcal/mol  (loss of hydrogen fluoride)
  CC1=CCOC1F   activation energy 73.3 ± 0.5 kcal/mol   reaction energy +8.3 ± 0.5 kcal/mol
  C=C/C(C)=C(\O)F   activation energy 75.9 ± 0.5 kcal/mol   reaction energy +17.5 ± 0.5 kcal/mol  ([1,3] hydrogen shift)
  CC1C=CC1=O.F   activation energy 77.0 ± 0.5 kcal/mol   reaction energy +29.8 ± 0.5 kcal/mol  (loss of hydrogen fluoride)
  C#C.C/C=C(/O)F   activation energy 79.7 ± 0.5 kcal/mol   reaction energy +61.2 ± 0.5 kcal/mol  (loss of acetylene)
  C[C@@H]1C[C@@H]1C(=O)F   activation energy 83.8 ± 2.1 kcal/mol   reaction energy +2.1 ± 0.5 kcal/mol
  C=CC(C)F.[C-]#[O+]   activation energy 91.2 ± 0.5 kcal/mol   reaction energy +17.1 ± 0.5 kcal/mol  (loss of carbon monoxide)
  C[C@@H]1C=C[C@@]1(O)F   activation energy 94.5 ± 0.5 kcal/mol   reaction energy +25.7 ± 0.5 kcal/mol

* * *

CC1=C(N)CC=CC1
  C[C@@]12C[C@@H]1C=C[C@@H]2N   activation energy 74.5 ± 0.6 kcal/mol   reaction energy +16.8 ± 0.6 kcal/mol
  CC1CC=CCC1=N   activation energy 76.0 ± 0.6 kcal/mol   reaction energy -0.8 ± 0.6 kcal/mol
  C=C1CC[C@@H]2C[C@]12N   activation energy 80.3 ± 0.6 kcal/mol   reaction energy +14.6 ± 0.6 kcal/mol
  C[C@@]12C[C@@H]1CCC2=N   activation energy 85.0 ± 0.6 kcal/mol   reaction energy +6.1 ± 0.6 kcal/mol
  C/C=C\CC(C)=C=N   activation energy 111.4 ± 0.6 kcal/mol   reaction energy +29.7 ± 0.6 kcal/mol